[R]c1ccco1 with nitrone ([3+2] cycloaddition): computed barriers against R (gas phase, electronic energies; relative to separate molecules; lowest routes found; from a machine-learned potential, ±3 kJ/mol)

R = hydroxy: C=[N+](C)[O-].Oc1ccco1 → CN1C[C@@H]2C=CO[C@]2(O)O1

| R | barrier (kJ/mol) | reaction energy (kJ/mol) |
|---|---|---|
| hydroxy | 69 | -119 |
| methoxy | 72 | -115 |
| methylsulfinyl | 74 | -104 |
| hydroxymethyl | 80 | -105 |
| trifluoromethyl | 83 | -97 |
| oxiranyl | 84 | -95 |
| chloromethyl | 84 | -97 |